Loss of water, calculated barrier and reaction energy (electronic energies, gas phase; products apart; closed-shell steps only; ±0.02 eV)

barrier, reaction energy in eV
C/C=C\NC(N)(O)N(C)CN | C/C=C\NC(=N)N(C)CN.O | 1.63 | +0.03
OC1NCCCS1 | C1=NCCCS1.O | 2.04 | +0.28
C=C1CC(O)(C=N)CO1 | C=C1C=C(C=N)CO1.O | 2.87 | +0.35
CCCC(CO)SS | C=C(CCC)SS.O | 3.08 | +0.50
N[C@H]1C[C@H](O)CO1 | NC1CC=CO1.O | 3.40 | +0.39